Calculated relative energies of isomers, kcal/mol (electronic energies, gas phase; best shapes found; from a machine-learned potential, ±0.6 kcal/mol)

isomer,energy
C=C/C=C(/C)CN(C)CC,0.0
C/C=C\C(C)=C\N(C)CC,0.4
CCN(C)CC1(C)C=CC1,12.6

---

isomer,energy
C=CC(C)(F)OCC,0.0
C=C(C)C(F)OCC,1.5
C/C=C(/CF)OCC,9.1
CCO[C@@]1(F)C[C@H]1C,11.8